Calculated relative energies of isomers, kcal/mol (gas phase, electronic energies; best shapes found)

C1CC2(C1)OCNS2 < OCNSC1=CCC1 < [CH]NSC1(O)CCC1
0.0, 14.3 ± 0.6, 47.2 ± 0.6

N[C@H]1C=C[C@H](F)C1 < CC(F)/C=C\C=N < C=CC(F)CC=N
0.0, 9.7 ± 0.5, 13.0 ± 0.5

C/C=C/N(C)C=O < C=CC(C=O)NC < C=CC(CO)N=C < CN1[C@H]2CCO[C@H]21 < C=C[C@H]1[C@@H](O)N1C < C=C[CH-]/[N+](C)=C/O
0.0, 22.4 ± 0.5, 27.9 ± 0.5, 29.9 ± 0.5, 36.5 ± 0.5, 58.0 ± 0.5

C/C=N/C(Br)=C/CC < CCC=C=NC(C)Br < CCC=C=NCCBr
0.0, 9.8 ± 0.6, 12.7 ± 0.6

CC[C@]1(SOC)C(C)=C[C@H]1C < C=CC(CC)(SOC)C(=C)C < CC[C@]1(SOC)[C@H]2CC[C@]21C
0.0, 0.5 ± 0.8, 7.9 ± 0.8

Cc1ncc[nH]1 < CC(=N)C=C=N < CC1=NC1C=N < N=CC1CC1=N < CC#[N+][CH-]C=N < CC1=NC/1=C/N < C=C1[N-]C1C=[NH2+]
0.0, 36.2 ± 0.4, 53.1 ± 0.4, 56.5 ± 0.4, 63.0 ± 0.4, 68.8 ± 0.4, 83.2 ± 0.4

CN(O)C#CCNC=O < CN(O)C#C/C=N/CO < CN=C=C(O)CN1CO1 < CN(O)C#CCN1CO1
0.0, 20.5 ± 0.6, 22.7 ± 0.6, 68.2 ± 0.6

CO[C@]1([SiH3])C(=O)[C@@](C)(F)C1=S < C/[O+]=C1\[SiH2][C@@H]([S-])[C@](C)(F)C1=O < COC(=[SiH2])C(=S)C(C)(F)C=O
0.0, 5.6 ± 2.2, 11.9 ± 0.8

CC(=O)N(O)CC(=S)Cl < C=C1OC(S)(Cl)CN1O < C=C(O)N(O)CC(=S)Cl < C=C(N=O)OC(C)(S)Cl < C=C1OC(S)(Cl)C[NH+]1[O-]
0.0, 20.6 ± 0.6, 26.8 ± 0.6, 37.5 ± 0.6, 46.4 ± 0.6

CC/N=C1\CS1 < C[C@H]1N[C@H]1C=S < C[C@H]1N[C@]12CS2 < CC1N=C1CS < CC1N/C1=C/S
0.0, 3.1 ± 0.4, 9.7 ± 0.4, 10.4 ± 0.4, 14.5 ± 0.4